Lowest calculated barriers found (gas phase, electronic energies; relative to separate molecules; products apart, ions in contact; from a machine-learned potential)

CC1=C(N=O)OC1
→ C=C(C)C(=O)N=O: Ea = 30.9 ± 2.1 kcal/mol, ΔE -24.2 ± 2.1 kcal/mol
→ CC(C#[N+][O-])C=O: Ea = 51.9 ± 2.1 kcal/mol, ΔE -27.4 ± 0.5 kcal/mol
→ CC1=CO/C1=N\O: Ea = 65.1 ± 0.5 kcal/mol, ΔE -12.7 ± 0.5 kcal/mol

* * *

N[C@H]1C[C@@H]2OCCN=C12
→ C=NC1=CCC1N.C=O: Ea = 54.0 ± 0.6 kcal/mol, ΔE +30.9 ± 0.6 kcal/mol
→ C1=COCCN=1.C=CN: Ea = 62.6 ± 0.6 kcal/mol, ΔE +56.2 ± 0.6 kcal/mol
→ C=C/N=C1/[C@@H](N)C[C@@H]1O: Ea = 81.2 ± 0.6 kcal/mol, ΔE +5.3 ± 0.6 kcal/mol
→ NC1=C2NCCOC2C1: Ea = 83.4 ± 0.6 kcal/mol, ΔE +2.4 ± 0.6 kcal/mol

* * *

N=C([O-])CC1CC1
→ NC(=O)CC1[CH-]C1: Ea = 30.8 ± 0.5 kcal/mol, ΔE +30.5 ± 0.5 kcal/mol
→ NC(=O)C[C-]1CC1: Ea = 35.5 ± 0.5 kcal/mol, ΔE +33.0 ± 0.5 kcal/mol
→ [CH2-]C1CNC(=O)C1: Ea = 47.1 ± 0.5 kcal/mol, ΔE +22.2 ± 0.5 kcal/mol
→ [CH2-]CC1CC(=O)N1: Ea = 51.2 ± 0.5 kcal/mol, ΔE +38.7 ± 0.5 kcal/mol
→ [NH-]/C(O)=C\C1CC1: Ea = 53.6 ± 0.5 kcal/mol, ΔE +25.4 ± 0.5 kcal/mol
→ N/C([O-])=C/C1CC1: Ea = 54.0 ± 0.5 kcal/mol, ΔE +14.2 ± 0.5 kcal/mol
→ C=CC[CH2-].N=C=O: Ea = 68.2 ± 0.5 kcal/mol, ΔE +49.7 ± 0.5 kcal/mol
→ O=C1C[CH-]CCN1: Ea = 69.0 ± 2.1 kcal/mol, ΔE +21.7 ± 0.5 kcal/mol

* * *

C/N=C(\O)OC(O)(Cl)OC
→ CNC(=O)O.COC(=O)Cl: Ea = 7.1 ± 0.7 kcal/mol, ΔE -24.2 ± 0.7 kcal/mol
→ C/N=C(\O)OC(=O)OC.Cl: Ea = 30.7 ± 0.7 kcal/mol, ΔE -2.4 ± 0.7 kcal/mol
→ CN=C(O)O.COC(=O)Cl: Ea = 40.0 ± 0.7 kcal/mol, ΔE -4.0 ± 0.7 kcal/mol
→ C/N=C(\O)OC(=O)Cl.CO: Ea = 50.8 ± 0.7 kcal/mol, ΔE +13.1 ± 0.7 kcal/mol
→ C=NC(=O)OC(O)(Cl)OC.[H][H]: Ea = 62.4 ± 0.7 kcal/mol, ΔE +25.2 ± 0.7 kcal/mol

* * *

O=C1CC=C1F.O=C1CCNN1
→ OC1(OC2=NNCC2)CC=C1F: Ea = 17.7 ± 0.8 kcal/mol, ΔE +0.8 ± 0.8 kcal/mol

* * *

ClC1=CCN1
→ C=CC(=N)Cl: Ea = 28.4 ± 0.4 kcal/mol, ΔE -24.5 ± 0.3 kcal/mol
→ ClC1=[NH+][CH-]C1: Ea = 57.1 ± 0.3 kcal/mol, ΔE +30.7 ± 0.3 kcal/mol
→ ClC1=CC=N1.[H][H]: Ea = 85.2 ± 0.3 kcal/mol, ΔE +62.4 ± 0.3 kcal/mol
→ Cl/C=C1/CN1: Ea = 93.5 ± 0.4 kcal/mol, ΔE +9.8 ± 0.3 kcal/mol